Loss of acetaldehyde, calculated barrier (gas phase, no zero-point energy; closed-shell steps only; from a machine-learned potential)

barrier in kcal/mol
C/C(F)=C/N(C)C(C)O → C/N=C/C(C)F.CC=O: 42.8 ± 0.6
C/C(F)=C/N(C)C(C)O → CC=O.CN/C=C(/C)F: 42.9 ± 0.7
C[C@@H](O)[Si@@H](C=O)CCl → CC=O.O/C=[SiH]/CCl: 44.5 ± 0.6
CCOC(=C=S)C(N)(O)CC → CC=O.CCC(N)(O)C#CS: 51.1 ± 0.8
CC(O)SCCl → CC=O.SCCl: 51.5 ± 0.4
C[C@@H](O)[C@H](CN)OC=O → CC=O.NCCOC=O: 80.1 ± 0.6
CC(=O)[C@@H](C)[C@H](CO)C(C)=O → CC(=O)C(C)/C=C/O.CC=O: 83.0 ± 0.5
CC[C@@](C)([C@H](C)N)[C@H](C)O → CC=O.CC[C@@H](C)[C@H](C)N: 86.1 ± 0.7
CC(=O)[C@@H](C)[C@H](CO)C(C)=O → C=CC(CO)C(C)=O.CC=O: 86.2 ± 0.5
C[C@@H](O)[C@]1(C)[C@@H](C)[C@@H]1C=O → CC=O.C[C@@H]1[C@H](C)[C@H]1C=O: 89.1 ± 0.5
CC1OCNC1=O → C=NC=O.CC=O: 96.5 ± 2.1
CCO/C=C/F → C=CF.CC=O: 101.8 ± 2.0